Calculated start, saddle point and product (gas phase, no zero-point energy; ±0.6 kcal/mol)

C=[O+]C.CC(=O)NC=N → C=O.CO/C(C)=[NH+]\C=N (substitution at carbon)

Start (Å)
C -0.393 -1.216 0.594
N -0.668 -0.049 0.154
N 0.856 -1.723 0.883
C 2.060 -1.039 0.739
C 3.269 -1.817 1.161
O 2.091 0.098 0.316
H -1.191 -1.928 0.783
H 0.205 0.470 0.049
H 0.896 -2.666 1.230
H 3.245 -1.974 2.239
H 3.293 -2.791 0.674
H 4.159 -1.254 0.901
C -3.073 1.701 -0.250
O -2.907 2.499 -1.189
C -1.742 2.341 -2.085
H -3.956 1.895 0.352
H -2.339 0.893 -0.063
H -1.287 1.374 -1.897
H -2.149 2.434 -3.084
H -1.083 3.168 -1.849

Saddle point (Å), 22.2 kcal/mol above the start
C -0.533 -1.065 1.554
N -0.925 0.100 1.843
N 0.714 -1.424 0.983
C 1.503 -0.674 0.180
C 2.866 -1.226 -0.099
O 1.154 0.400 -0.338
H -1.167 -1.922 1.752
H -0.201 0.794 1.668
H 1.071 -2.334 1.229
H 3.360 -1.527 0.822
H 2.771 -2.102 -0.741
H 3.455 -0.475 -0.612
C -3.195 1.814 -1.164
O -2.118 1.995 -1.705
C -0.521 1.142 -0.966
H -4.084 2.308 -1.560
H -3.291 1.166 -0.285
H -1.093 0.271 -0.709
H -0.053 1.223 -1.929
H -0.426 1.953 -0.270

Product (Å), -2.9 kcal/mol from the start
C -0.532 1.002 1.477
N -0.686 1.388 2.661
N 0.643 0.310 1.011
C 1.077 0.035 -0.202
C 2.189 -0.936 -0.372
O 0.666 0.543 -1.301
H -1.312 1.109 0.742
H 0.113 1.217 3.270
H 1.178 -0.131 1.747
H 2.461 -1.418 0.560
H 1.866 -1.687 -1.091
H 3.050 -0.419 -0.791
C -2.434 -1.984 -0.535
O -1.578 -1.129 -0.439
C -0.282 1.635 -1.439
H -3.375 -1.790 -1.063
H -2.297 -2.978 -0.095
H -1.284 1.226 -1.385
H -0.080 2.034 -2.424
H -0.097 2.390 -0.680

Bond lengths, start to saddle to product (Å; atoms in order): O14-C15 1.48, 1.96, 3.21; O6-C15 5.05, 1.94, 1.45


C/C=N\C(=C\Cl)ON → CC1[N-]/C(=C/Cl)O[NH2+]1 (ring closure (ring of 5))

Start (Å)
C -0.260 0.854 -1.698
C 0.031 -0.595 -1.471
N 0.346 -1.183 -0.386
C 0.529 -0.438 0.786
C 1.569 0.379 0.982
Cl 1.858 1.164 2.485
O -0.305 -0.751 1.811
N -1.673 -0.724 1.343
H -1.182 0.942 -2.271
H 0.533 1.310 -2.292
H -0.355 1.399 -0.763
H -0.061 -1.244 -2.340
H 2.320 0.526 0.225
H -1.964 -1.695 1.402
H -2.142 -0.240 2.102

Saddle point (Å), 24.2 kcal/mol above the start
C -0.734 0.899 -1.374
C -0.446 -0.542 -1.004
N 0.773 -0.920 -0.563
C 0.979 -0.350 0.629
C 2.070 0.098 1.260
Cl 2.060 0.526 2.935
O -0.274 -0.287 1.406
N -1.289 -0.677 0.536
H -1.801 1.080 -1.516
H -0.226 1.107 -2.313
H -0.339 1.575 -0.617
H -0.937 -1.259 -1.661
H 3.019 0.142 0.758
H -1.542 -1.641 0.742
H -2.066 -0.045 0.699

Product (Å), +23.7 kcal/mol from the start
C -0.772 0.907 -1.387
C -0.513 -0.518 -0.928
N 0.776 -0.875 -0.567
C 0.999 -0.344 0.632
C 2.095 0.059 1.292
Cl 2.073 0.424 2.983
O -0.275 -0.199 1.390
N -1.241 -0.653 0.491
H -1.834 1.109 -1.537
H -0.260 1.047 -2.336
H -0.356 1.614 -0.670
H -0.998 -1.249 -1.579
H 3.053 0.085 0.807
H -1.441 -1.631 0.693
H -2.060 -0.067 0.630

Changing bonds at start, saddle and product (Å; atoms numbered as listed): C2-N8 3.29, 1.76, 1.60